Easiest reactions found, calculated (gas phase, no zero-point energy; relative to the pair in contact; products in contact; closed-shell steps only; ±0.4 kcal/mol)

reaction, barrier, reaction energy (kcal/mol)
C=[NH+]CC.N -> C=N.CC[NH3+] | 73.6 | 4.7
C=[NH+]CC.N -> CCN(C)[NH3+] | 88.0 | 33.2
CS/C=[C-]/C#N.O -> CSC=C=C=N.[OH-] | 57.7 | 46.1